Calculated reactions, lowest barriers found (gas phase, no zero-point energy; reactants and products apart; closed-shell steps only; machine-learned potential)

reaction, barrier, reaction energy (kcal/mol)
BOC(C)=O.C=CC(C)F>>CC(=O)OB[C@H](C)[C@H](C)F  2.2 ± 0.7  -35.0 ± 0.7
BOC(C)=O.C=CC(C)F>>CC(=O)OBCCC(C)F  3.5 ± 0.7  -36.1 ± 0.7
BOC(C)=O.C=CC(C)F>>BOC(C)(O)C/C=C(\C)F  41.6 ± 0.7  -8.0 ± 0.7
BOC(C)=O.C=CC(C)F>>BOC(=C)OCCC(C)F  46.0 ± 0.7  4.2 ± 0.7
CNC(Br)(N=S)C1CC1>>CN/C(=N/SBr)C1CC1  9.4 ± 2.1  -27.6 ± 2.1
CNC(Br)(N=S)C1CC1>>C=N.S/N=C(/Br)C1CC1  38.1 ± 2.1  3.7 ± 2.1
CNC(Br)(N=S)C1CC1>>C=NC(Br)(NS)C1CC1  38.6 ± 2.1  -14.3 ± 2.1
Cn1[c-][n+](C)cc1C=O>>Cc1nc(C=O)cn1C  59.4 ± 0.7  -34.6 ± 0.6
Cn1[c-][n+](C)cc1C=O>>Cc1ncc(C=O)n1C  61.9 ± 0.7  -36.0 ± 0.6
Cn1[c-][n+](C)cc1C=O>>CN1[C]C(C=O)N(C)[C]1  69.9 ± 0.7  52.4 ± 0.6
Cn1[c-][n+](C)cc1C=O>>C#CC=O.CN=C=NC  77.2 ± 0.7  51.9 ± 0.6
Cn1[c-][n+](C)cc1C=O>>C/N=C1\C(C=O)=CN1C  78.8 ± 0.7  21.2 ± 0.6
Cn1[c-][n+](C)cc1C=O>>C/N=C/C1(C=O)[C]N1C  87.0 ± 0.7  55.6 ± 0.7
C=C(/C=C/C)/C=C/C>>C/C=C/C1=CC(C)C1  42.6 ± 0.3  6.7 ± 0.3
C=C(/C=C/C)/C=C/C>>C=C1C=C(C)C(C)C1  101.4 ± 0.4  -18.7 ± 0.3
C=C(/C=C/C)/C=C/C>>C=C1C=C(C)C1CC  103.8 ± 0.3  8.6 ± 0.3
CCC(N)(CN)/C(F)=C\F>>CC[C@]1(N)CN[C@@]1(F)CF  67.2 ± 0.7  -6.6 ± 0.7
CCC(N)(CN)/C(F)=C\F>>C=N.CCC(N)/C(F)=C\F  97.1 ± 0.7  21.8 ± 0.7
CCCCCOCS>>C=S.CCCCCO  39.9 ± 0.6  19.6 ± 0.6
CCCCCOCS>>C1CCCC1.OCS  101.1 ± 0.6  1.2 ± 0.6
[N-]=[N+]=CC(=O)Cc1ccccc1>>c1ccc(Cc2cnno2)cc1  11.1 ± 0.8  5.2 ± 0.8
[N-]=[N+]=CC(=O)Cc1ccccc1>>N#N.O=C=CCc1ccccc1  33.8 ± 0.8  -33.1 ± 0.8
[N-]=[N+]=CC(=O)Cc1ccccc1>>O=C1C=NN(c2ccccc2)C1  77.0 ± 0.9  -6.1 ± 0.8
CC(F)(P)CCl.CC(F)SC=O>>C[C@H](F)S[C@@H](O)P[C@@](C)(F)CCl  42.7 ± 0.8  -9.9 ± 0.8
CC(F)(P)CCl.CC(F)SC=O>>C=O.C[C@H](F)SP[C@@](C)(F)CCl  61.5 ± 0.9  -2.3 ± 0.8
CC(F)(P)CCl.CC(F)SC=O>>C[C@H](F)SCOP[C@@](C)(F)CCl  62.8 ± 0.9  -16.0 ± 0.8
CP1COC1(C)Cl>>C=C1OCP1C.Cl  37.2 ± 0.5  19.6 ± 0.5
CP1COC1(C)Cl>>CC1(C)OCP1Cl  39.4 ± 0.5  -14.0 ± 0.5
CP1COC1(C)Cl>>C=PC.CC(=O)Cl  56.3 ± 0.5  2.8 ± 0.5
CP1COC1(C)Cl>>C/P=C(\C)Cl.C=O  57.9 ± 0.5  20.1 ± 0.5
CP1COC1(C)Cl>>CC(=O)P(C)CCl  61.7 ± 0.6  -16.2 ± 0.5
N=C1OOC1CF>>N=C=O.O=CCF  24.0 ± 2.1  -69.6 ± 0.5
N=C1OOC1CF>>N=C(/C=C/F)OO  68.8 ± 0.5  -8.5 ± 0.5
N=C1OOC1CF>>C=C1OOC1=N.F  69.9 ± 0.5  9.1 ± 0.5
N=C1OOC1CF>>N=C1OOCC1F  72.6 ± 0.5  -12.1 ± 0.5
C=C[C@H](C#CF)[C@H](C)NO>>C=CC=C=CF.C=CNO  57.7 ± 2.1  8.9 ± 0.7
C=C[C@H](C#CF)[C@H](C)NO>>C=CC(C#CF)C(C)=N.O  62.3 ± 0.7  -26.3 ± 0.7
CS(=O)(=O)CC(=O)C=[N+]=[N-]>>CS(=O)(=O)CC=C=O.N#N  34.4 ± 0.7  -34.4 ± 0.7
CS(=O)(=O)CC(=O)C=[N+]=[N-]>>CS(=O)(=O)/C=C(/O)C=[N+]=[N-]  58.5 ± 0.7  13.8 ± 0.7
CS(=O)(=O)CC(=O)C=[N+]=[N-]>>CS(=O)(O)=CC(=O)C=[N+]=[N-]  58.8 ± 0.7  38.6 ± 0.7
CS(=O)(=O)CC(=O)C=[N+]=[N-]>>CS(=O)(=O)C1NN=CC1=O  64.4 ± 0.7  -4.5 ± 0.7
CS(=O)(=O)CC(=O)C=[N+]=[N-]>>CS(=O)(=O)C/N=N\C=C=O  68.9 ± 0.7  30.3 ± 0.7
CS(=O)(=O)CC(=O)C=[N+]=[N-]>>C=S(C)(=O)O.[N-]=[N+]=C=C=O  71.7 ± 0.7  76.3 ± 0.7
CS(=O)(=O)CC(=O)C=[N+]=[N-]>>CN1N=CC(=O)CS1(=O)=O  86.0 ± 0.7  -0.1 ± 0.7
CS(=O)(=O)CC(=O)C=[N+]=[N-]>>C#[N+]/N=C(/[O-])CS(C)(=O)=O  93.6 ± 0.7  27.4 ± 0.7